Substituent effects on [R]C1C=CCC1 with silane, computed (gas phase, no zero-point energy; relative to separate molecules; closed-shell steps only; lowest routes found; machine-learned potential, ±0.6 kcal/mol)

R = dimethylamino: CN(C)C1C=CCC1.[SiH4] → CN(C)C1C=C([SiH3])CC1.[H][H]

barrier, kcal/mol
CP(C)C1C=CCC1.[SiH4] → CP(C)C1C=C([SiH3])CC1.[H][H]: 74.5
CN(C)C1C=CCC1.[SiH4] → CN(C)C1C=C([SiH3])CC1.[H][H]: 74.6
[SiH3]C1C=CCC1.[SiH4] → [H][H].[SiH3]C1=CC([SiH3])CC1: 74.9
OB(O)C1C=CCC1.[SiH4] → OB(O)C1C=C([SiH3])CC1.[H][H]: 74.9
SC1C=CCC1.[SiH4] → [H][H].[SiH3]C1=CC(S)CC1: 75.8
COCC1C=CCC1.[SiH4] → COCC1C=C([SiH3])CC1.[H][H]: 77.3